[3+2] cycloaddition, calculated barrier and reaction energy (electronic energies, gas phase; relative to separate molecules)

(barrier, reaction energy; kJ/mol)
C=[O+][O-].N#CC=O → O=CC1=NCOO1: -25 ± 2, -247 ± 2
C=[N+](C)[O-].O=CCF → CN1COC(CF)O1: 19 ± 2, -88 ± 2
N#Cc1ccc(-c2ccco2)cc1.O=[O+][O-] → N#Cc1ccc([C@]23OC=C[C@H]2OOO3)cc1: 21 ± 5, -179 ± 5
C#[N+][O-].N#CC=O → O=Cc1ncno1: 49 ± 2, -238 ± 2
C#[N+][O-].CC(=O)CC=O → CC1(CC=O)OC=NO1: 60 ± 3, -148 ± 3
C#[N+][O-].[SiH3]c1ccco1 → [SiH3][C@]12C=NO[C@H]1C=CO2: 65 ± 3, -106 ± 3
C#[N+][O-].CC(=O)Cc1ccco1 → CC(=O)CC1=C[C@H]2ON=C[C@H]2O1: 72 ± 4, -127 ± 4
C#[N+][O-].O=CCl → ClC1OC=NO1: 74 ± 2, -131 ± 2
C=Cc1ccco1.C=[N+](C)[O-] → C=CC1=C[C@H]2ON(C)C[C@H]2O1: 75 ± 3, -76 ± 3
C=CCc1ccco1.C=[N+](C)[O-] → C=CCC1=C[C@H]2ON(C)C[C@H]2O1: 77 ± 4, -75 ± 4
C=[N+]=[N-].CC(C)c1ccco1 → CC(C)[C@]12CN=N[C@H]1C=CO2: 94 ± 3, -91 ± 3
C=[N+]=[N-].Fc1ccco1 → FC1=C[C@H]2CN=N[C@H]2O1: 95 ± 3, -103 ± 3
CN=[N+]=[N-].Cc1ccco1 → CN1N=N[C@]2(C)OC=C[C@H]12: 110 ± 3, -60 ± 3
CN=[N+]=[N-].Cc1ccco1 → CC1=C[C@H]2[C@H](N=NN2C)O1: 114 ± 3, -60 ± 3
C=O.CN=[N+]=[N-] → CN1N=NCO1: 118 ± 2, 34 ± 2